Easiest reactions found, calculated (electronic energies, gas phase; products apart; ±0.7 kcal/mol)

Reactions of C=C(N)C(CO)CCOC
1. C=O.COCC/C=C(\C)N; energy change 20.1 kcal/mol; Ea = 35.4 kcal/mol  (loss of formaldehyde)
2. COCCC(CO)C(C)=N; energy change -5.6 kcal/mol; Ea = 63.6 kcal/mol  ([1,3] hydrogen shift)
3. [CH-]=C([NH3+])C(CO)CCOC; energy change 64.0 kcal/mol; Ea = 74.8 kcal/mol  ([1,3] hydrogen shift)
4. C=C(N)C(=C)CCOC.O; energy change 10.4 kcal/mol; Ea = 75.4 kcal/mol  (loss of water)
5. COCC[C@@H]1COC[C@@H]1N; energy change -1.2 kcal/mol; Ea = 87.2 kcal/mol
6. COCC[C@@H]1COC[C@H]1N; energy change -1.8 kcal/mol; Ea = 89.1 kcal/mol
7. C=C(N)CCCOC.C=O; energy change 20.3 kcal/mol; Ea = 94.8 kcal/mol  (loss of formaldehyde)